Calculated reactions (gas phase, no zero-point energy; closed-shell steps only; from a machine-learned potential)

reactant: COC#C[CH:1]1N[NH:2]1
product: COC#C[CH-:1][NH+]=[NH:2]
bonds: broken C1–N2
barrier: 1.75 ± 0.02 eV
reaction energy: -0.04 ± 0.02 eV

reactant: CO[C:1]#[C:2]C1N[NH:3]1
product: CO/[CH:1]=[C:2]1/C2N[N:3]21
bonds: broken N3–H4; formed C1–H4, C2–N3
barrier: 2.96 ± 0.09 eV
reaction energy: 0.39 ± 0.02 eV

reactant: C(O[CH3:1])#[C:2]C1NN1
product: [C-](/[O+]=[CH2:1])=[CH:2]\C1NN1
bonds: broken C1–H3; formed C2–H3
barrier: 3.02 ± 0.02 eV
reaction energy: 1.86 ± 0.02 eV

reactant: CO[C:1]#C[CH:2]1N[NH:3]1
product: CO[C:1]1=C=[CH:2]N[NH:3]1
bonds: broken C2–N3; formed C1–N3
barrier: 3.08 ± 0.02 eV
reaction energy: -1.07 ± 0.02 eV

* * *

reactant: O[CH2:2]C1=C(C=[O:1])C1
product: O/[CH:2]=C1\C\C1=C\[OH:1]
bonds: broken C2–H3; formed O1–H3
barrier: 1.66 ± 0.01 eV
reaction energy: -0.09 ± 0.01 eV

reactant: C(C1=[C:2](C[OH:3])C1)=[O:1]
product: C(=C1\C[C:2]12C[O:3]2)/[OH:1]
bonds: broken O3–H4; formed O1–H4, C2–O3
barrier: 1.73 ± 0.01 eV
reaction energy: 0.62 ± 0.01 eV

reactant: C1C(C[OH:3])=C1[CH:2]=[O:1]
product: C1C2=C1[CH:2]([OH:1])[O:3]C2
bonds: broken O3–H4; formed O1–H4, C2–O3
barrier: 2.56 ± 0.01 eV
reaction energy: 0.79 ± 0.01 eV

reactant: OCC1=C(C=[O:1])[CH2:2]1
product: OCC1=[CH:2]C/1=C\[OH:1]
bonds: broken C2–H3; formed O1–H3
barrier: 2.60 ± 0.02 eV
reaction energy: 0.72 ± 0.01 eV

reactant: O=CC1=[C:1](C[OH:2])[CH2:3]1
product: O=C/C(=[C:1]1\C[O:2]1)[CH3:3]
bonds: broken C1–C3, O2–H4; formed C1–O2, C3–H4
barrier: 2.79 ± 0.01 eV
reaction energy: -0.87 ± 0.01 eV

reactant: O=C[C:1]1=[C:2](C[OH:3])C1
product: O=C[C@H:1]1C[C@@:2]12C[O:3]2
bonds: broken O3–H4; formed C1–H4, C2–O3
barrier: 2.99 ± 0.01 eV
reaction energy: -0.24 ± 0.01 eV

* * *

reactant: C[C@H]1[C@H](C)[NH:4][C@@:3]1(C)[S:2][CH3:1]
product: C[C@@H]([C@H](C)[NH:4][CH3:1])[C:3](C)=[S:2]
bonds: broken C1–S2, C3–N4; formed C1–N4
barrier: 3.04 ± 0.03 eV
reaction energy: -0.05 ± 0.03 eV

reactant: CS[C@@]1(C)[C@@H](C)[C@H:2]([CH3:3])[NH:1]1
product: CS[C@@](C)([C@@H](C)[CH:2]=[CH2:3])[NH2:1]
bonds: broken N1–C2, C3–H4; formed N1–H4
barrier: 3.08 ± 0.03 eV
reaction energy: -0.11 ± 0.03 eV

reactant: CS[C@@:1]1([CH3:2])[C@@H](C)[C@H](C)[NH:3]1
product: CS[C:1]([C@@H](C)[C@H](C)[NH2:3])=[CH2:2]
bonds: broken C1–N3, C2–H4; formed N3–H4
barrier: 3.94 ± 0.03 eV
reaction energy: -0.19 ± 0.03 eV

* * *

reactant: O=[C:1]=[C:2]=[C:3]=C(F)C1=C[NH:4]1
product: O=[C:1]1[CH:2]=[C:3]1/C(F)=C1C=[N:4]/1
bonds: broken N4–H5; formed C1–C3, C2–H5
barrier: 1.29 ± 0.03 eV
reaction energy: -1.01 ± 0.03 eV

reactant: O=C=C=[C:1]=C(F)C1=C[NH:2]1
product: O=C=C=[CH:1]/C(F)=C1C=[N:2]/1
bonds: broken N2–H3; formed C1–H3
barrier: 1.45 ± 0.03 eV
reaction energy: -1.44 ± 0.03 eV